Calculated reaction energies (electronic energies, gas phase; products apart; ±2 kJ/mol)

reaction, reaction energy (kJ/mol)
COC(C)SC(C)=O>>C=COC.CC(O)=S,+110
COC(C)SC(C)=O>>CC=S.COC(C)=O,+44
COC(C)SC(C)=O>>C=C(O)SC(C)OC,+83
COC(C)SC(C)=O>>C=CSC(C)=O.CO,+86
COC(C)SC(C)=O>>CC=O.COC(C)=S,+74
COC(C)SC(C)=O>>C.CC(=O)SC(C)=O,-14